Calculated reactions (gas phase, electronic energies; products apart; closed-shell steps only; from a machine-learned potential)

O=[C:1]=C1C([P:4]2C[O:5]2)=C=[N:3][CH2:2]1>>O=[C:1]1C(=[CH2:2])C(C#[N:3])=[P:4]C[O:5]1
broken C2–N3, P4–O5; formed C1–O5
ΔE = -82.7 ± 2.1 kcal/mol, barrier 13.4 ± 2.1 kcal/mol

O=C=C1CN=[C:1]=C1[P:2]1O[CH2:3]1>>O=C=C1CN=[C:1]2C1=[P:2]O[CH2:3]2
broken P2–C3; formed C1–C3
ΔE = -83.2 ± 2.1 kcal/mol, barrier 20.6 ± 2.1 kcal/mol

O=C=C1CN=[C:1]=C1[P:2]1[CH2:3][O:4]1>>O=C=C1CN=[CH:1]/C1=[P:2]\[CH:3]=[O:4]
broken P2–O4, C3–H5; formed C1–H5
ΔE = -61.8 ± 2.1 kcal/mol, barrier 26.4 ± 2.1 kcal/mol

* * *

O=C(O)/C([CH:3]1[CH2:1][CH2:2]1)=[CH:4]/B(O)O>>O=C(O)/C(=[CH:3]/[CH:1]=[CH2:2])[CH2:4]B(O)O
broken C1–H5, C2–C3; formed C4–H5
ΔE = -17.5 ± 0.8 kcal/mol, barrier 55.1 ± 2.2 kcal/mol

O=[C:2](/[C:1](=C/B(O)O)C1CC1)[OH:3]>>O=[C:2]=[O:3].OB(O)/C=[CH:1]\C1CC1
broken C1–C2, O3–H4; formed C1–H4
ΔE = -4.8 ± 0.8 kcal/mol, barrier 72.0 ± 0.8 kcal/mol

* * *

CSC([CH:2]1C[CH2:1]1)=[CH2:3]>>CSC1=[CH:2]C[CH2:1][CH2:3]1
broken C1–C2; formed C1–C3
ΔE = -24.2 ± 0.5 kcal/mol, barrier 54.3 ± 2.1 kcal/mol

C=C(SC)[CH:3]1[CH2:1][CH2:2]1>>C=C(SC)[C:3]([CH3:1])=[CH2:2]
broken C1–C2, C3–H4; formed C1–H4
ΔE = -9.5 ± 0.5 kcal/mol, barrier 71.4 ± 2.1 kcal/mol

CSC([CH:3]1[CH2:1][CH2:2]1)=[CH2:4]>>CS/C(=[CH:3]/[CH:2]=[CH2:1])[CH3:4]
broken C1–C3, C2–H5; formed C4–H5
ΔE = -10.6 ± 0.5 kcal/mol, barrier 82.3 ± 2.1 kcal/mol

C[S:3][C:1](C1CC1)=[CH2:2]>>C[S:3]/[CH:2]=[CH:1]\C1CC1
broken C1–S3, C2–H4; formed C1–H4, C2–S3
ΔE = +2.8 ± 0.5 kcal/mol, barrier 118.5 ± 0.5 kcal/mol

* * *

CO/[CH:1]=C/C=C\[NH2:2]>>CO[CH2:1]/C=C\C=[NH:2]
broken N2–H3; formed C1–H3
ΔE = +5.8 ± 0.5 kcal/mol, barrier 34.0 ± 0.5 kcal/mol

CO/[CH:1]=C/C=[CH:2]\N>>CO[C@H:1]1C=C[C@H:2]1N
formed C1–C2
ΔE = +17.0 ± 0.5 kcal/mol, barrier 49.2 ± 0.5 kcal/mol

CO/[CH:1]=[CH:2]/[CH:3]=C\[NH2:4]>>CO[C@@H:1]1[CH2:2][C@H:3]1C=[NH:4]
broken N4–H5; formed C1–C3, C2–H5
ΔE = +10.3 ± 0.5 kcal/mol, barrier 59.6 ± 0.5 kcal/mol

CO/[CH:1]=[CH:2]/[CH:3]=C\[NH2:4]>>CO[C@H:1]1[CH2:2][C@H:3]1C=[NH:4]
broken N4–H5; formed C1–C3, C2–H5
ΔE = +11.2 ± 0.5 kcal/mol, barrier 72.4 ± 2.1 kcal/mol

N/[CH:2]=C\C=[CH:1]\O[CH3:3]>>N[CH2:2]/C=C/[CH:1]1O[CH2:3]1
broken C3–H4; formed C1–C3, C2–H4
ΔE = +12.3 ± 0.5 kcal/mol, barrier 102.7 ± 0.5 kcal/mol

* * *

CO/C=[C:1](/C1CC1)[N+:2]([O-])=[O:3]>>CO/C=[C:1](/C1CC1)[O:3][N:2]=O
broken C1–N2; formed C1–O3
ΔE = +0.2 ± 0.7 kcal/mol, barrier 57.3 ± 0.7 kcal/mol

O=[N+](/C(=C\[O:2][CH3:3])C1CC1)[O-:1]>>O=[N+](/C(=C\[O-:2])C1CC1)[O:1][CH3:3]
broken O2–C3; formed O1–C3
ΔE = +1.8 ± 0.7 kcal/mol, barrier 57.7 ± 0.7 kcal/mol

CO/C=[C:3](/[CH:2]1C[CH2:1]1)[N+:4](=O)[O-:5]>>COC=[C:3]=[CH:2]C[CH2:1][O:5][N:4]=O
broken C1–C2, C3–N4; formed C1–O5
ΔE = +4.2 ± 0.7 kcal/mol, barrier 79.3 ± 0.7 kcal/mol

* * *

C[C:1]1([SH:2])N=CC=C[NH:3]1>>C[c:1]1nccc[n:3]1.[SH2:2]
broken C1–S2, N3–H4; formed S2–H4
ΔE = -7.6 ± 0.6 kcal/mol, barrier 23.9 ± 0.6 kcal/mol

C[C:1]1([SH:2])N=CC=[CH:3]N1>>C[C:1]1=NC=C[CH:3]([SH:2])N1
broken C1–S2; formed S2–C3
ΔE = -5.6 ± 0.6 kcal/mol, barrier 27.9 ± 0.6 kcal/mol

CC1([SH:1])NC=CC=[N:2]1>>CC1([S-:1])[NH+]=CC=C[NH:2]1
broken S1–H3; formed N2–H3
ΔE = +11.3 ± 0.6 kcal/mol, barrier 29.1 ± 0.6 kcal/mol

C[C:1]1(S)N=CC=C[NH:2]1>>C/[C:1](S)=N/C=C\C=[NH:2]
broken C1–N2
ΔE = +13.5 ± 0.6 kcal/mol, barrier 29.3 ± 0.6 kcal/mol

CC1([SH:1])N=C[CH:2]=CN1>>CC1([S-:1])N=C[CH2:2]C=[NH+]1
broken S1–H3; formed C2–H3
ΔE = +27.5 ± 0.6 kcal/mol, barrier 30.5 ± 0.6 kcal/mol